Computed reactions and their energies (gas phase, electronic energies; reactants and products apart; ±2 kJ/mol)

C=C=C(CO)C(C)N

| product | reaction energy (kJ/mol) | kind |
|---|---|---|
| C=O.CC#CC(C)N | 77 | loss of formaldehyde |
| C#C[C-](CO)C(C)[NH3+] | 219 | [1,5] hydrogen shift |
| C=C[C@]1([C@H](C)N)CO1 | -8 |  |
| C=C[C@]1([C@@H](C)N)CO1 | -4 |  |
| C=C=CC(C)N.C=O | 88 | loss of formaldehyde |

---

N#CC1=C(S)N1.N/C=C(\F)P1NO1

| product | reaction energy (kJ/mol) | kind |
|---|---|---|
| N#C[C@]1([C@@H](N)[C@H](F)P2NO2)NC1=S | -224 | addition |